Isomers, calculated energies in kcal/mol (electronic energies, gas phase; best shapes found; machine-learned potential, ±0.6 kcal/mol)

| isomer | energy |
|---|---|
| CCN(CN)C(=O)Br | 0 |
| CC/N=C(\Br)OCN | 16 |
| CCN1CNC1(O)Br | 27 |

| isomer | energy |
|---|---|
| C#CCCC(C)(N)[O-] | 0 |
| [C-]#CCCC(C)(N)O | 2 |
| CC1(N)CC[C-]=CO1 | 6 |
| [CH-]=C=CCC(C)(N)O | 6 |
| [CH-]=C1CCC(C)(N)O1 | 8 |
| C#CCCC([CH2-])(N)O | 29 |

| isomer | energy |
|---|---|
| CN(CF)[S+](C)[BH-]1CCNC1=O | 0 |
| C=C[BH-](C(N)=O)[S+](C)N(C)CF | 12 |
| CN(CF)[S+](C)[BH-]1CCN=C1O | 13 |
| CN(CF)[S+](C)[BH2-]CCN=C=O | 19 |
| CN(CF)[S+](C)[BH-](C=O)CC=N | 31 |

| isomer | energy |
|---|---|
| CP(C)CC(C)(N)[O-] | 0 |
| [CH2-]P(C)CC(C)(N)O | 10 |
| CP(C)[CH-]C(C)(N)O | 16 |
| [CH2-]C(N)(O)CP(C)C | 32 |